Calculated start, saddle point and product (gas phase, electronic energies; machine-learned potential, ±3 kJ/mol)

C=C[C@@]1(N=O)CS[C@H](C)N1C → C/C=C(\CS/C(C)=N/C)N=O

Reactant (Å):
C 0.825 1.218 -2.201
C 0.211 1.526 -1.060
C -0.774 0.636 -0.342
N -1.774 1.591 0.289
O -2.797 1.705 -0.332
C -1.451 -0.414 -1.210
S -0.425 -1.902 -1.082
C 0.582 -1.203 0.268
C 0.878 -2.256 1.316
N -0.200 -0.093 0.793
C 0.586 0.730 1.709
H 0.632 0.291 -2.723
H 1.554 1.891 -2.630
H 0.451 2.455 -0.555
H -2.444 -0.621 -0.819
H -1.539 -0.093 -2.242
H 1.520 -0.838 -0.172
H 1.564 -1.871 2.070
H 1.348 -3.121 0.850
H -0.046 -2.572 1.795
H 1.548 1.037 1.278
H 0.015 1.613 1.978
H 0.778 0.162 2.616

Transition state (Å), 177 kJ/mol above it:
C 1.168 0.679 -1.578
C 0.138 1.482 -1.021
C -0.958 0.727 -0.434
N -1.902 1.715 0.202
O -3.058 1.383 0.193
C -1.614 -0.344 -1.303
S -0.673 -1.885 -1.075
C 0.328 -1.131 0.175
C 1.243 -1.998 0.982
N -0.362 -0.092 0.732
C 0.341 0.663 1.772
H 0.889 0.015 -2.399
H 2.126 1.160 -1.746
H 0.379 2.417 -0.530
H -2.640 -0.498 -0.982
H -1.589 -0.044 -2.348
H 1.276 -0.259 -0.729
H 2.000 -1.404 1.491
H 1.749 -2.702 0.326
H 0.685 -2.565 1.730
H 1.361 0.925 1.482
H -0.214 1.572 1.979
H 0.373 0.053 2.673

Product (Å), at -16 kJ/mol:
C 1.315 1.144 -2.695
C 0.443 1.789 -1.675
C -0.649 1.263 -1.098
N -1.308 2.207 -0.236
O -2.415 1.878 0.141
C -1.232 -0.098 -1.310
S -0.093 -1.457 -0.958
C 0.101 -1.266 0.781
C 1.048 -2.261 1.395
N -0.528 -0.344 1.384
C -0.337 -0.221 2.822
H 0.875 0.240 -3.106
H 1.519 1.841 -3.507
H 0.691 2.797 -1.361
H -2.107 -0.201 -0.674
H -1.528 -0.250 -2.348
H 2.276 0.875 -2.252
H 1.909 -1.740 1.814
H 1.400 -2.985 0.664
H 0.552 -2.791 2.207
H 0.713 -0.070 3.082
H -0.907 0.632 3.176
H -0.690 -1.112 3.347

Bond lengths, start to saddle to product (Å; atoms in order): C3–N10 1.47, 1.55, 2.96; C8–H17 1.10, 1.57, 4.30; C1–H17 2.97, 1.27, 1.09